Loss of carbon dioxide: 6 computed examples (electronic energies, gas phase; products apart; closed-shell steps only; machine-learned potential, ±2 kJ/mol)

barrier, reaction energy in kJ/mol
O=C(O)CN=C=S | C=NC=S.O=C=O | 299 | 56
O=COC/C(Cl)=C1/CCC1O | C=C(Cl)[C@H]1CC[C@H]1O.O=C=O | 228 | -74
O=C(O)CN=C=S | CN=C=S.O=C=O | 326 | -33
CC(=O)/N=C(\F)OC(=O)F | CC(=O)N=C(F)F.O=C=O | 223 | -66
O=C(O)CCN=C=S | CCN=C=S.O=C=O | 335 | -27
C=CC[C@H](O)[C@H](OC)C(=O)O | C=CCC(O)COC.O=C=O | 314 | -26